Calculated relative energies of isomers, kJ/mol (gas phase, no zero-point energy; best shapes found; machine-learned potential)

FC1CC=COCC1 < C#CCC(F)CCO < C#CC(CF)CCO
0, 102 ± 2, 115 ± 2

OB(F)CC(F)C(O)(F)F < OB(O)CC(F)C(F)(F)F < OB(O)CC(F)(F)C(F)F
0, 25 ± 3, 48 ± 3

C[C@H]1[C@@H](F)C=CC1(C)C < C=C1C[C@@H](C)[C@H](F)[C@@H]1C < C=C[C@H](F)[C@H](C)C(=C)C < C/C=C(/C)CC/C=C/F
0, 4 ± 3, 83 ± 3, 87 ± 3

C=CC(C=C)=CNC < C=CC1=CCC1NC < C/C=C1\C=CC1NC
0, 44 ± 2, 56 ± 2

CC(=O)NCC(=O)O/N=C/P(C)C < CC1=NCC(O)(O/N=C/P(C)C)O1 < C=C(O)NCC(=O)O/N=C/P(C)C
0, 51 ± 4, 111 ± 4

O=C1CCOC(CCl)NO1 < O=C(CCO)O/N=C/CCl < O=C(CCO)ON/C=C/Cl < OC1(O/N=C/CCl)CCO1 < O=NC(CCl)C(=O)CCO
0, 6 ± 3, 53 ± 3, 89 ± 3, 111 ± 3

N/C=N\OC(=O)CC1CO1 < O=C(CC1CO1)N/C=N\O < N=CN1O[C@]1(O)C[C@H]1CO1
0, 14 ± 3, 134 ± 3

C[Si](C)(C)CC(F)S(C)(=O)=O < C=S(=O)(O)C(F)C[Si](C)(C)C < C[Si]1(C)CC(F)S(C)(=O)(O)C1
0, 190 ± 3, 212 ± 3

OCCC(F)Cl < OCC(F)CCl < OCC(Cl)CF
0, 3 ± 2, 4 ± 2

N#CC(S)CCCC=S < S=C1C=NC(S)CCC1 < SC1=C=NC(S)CCC1 < [S-]C1=C=[NH+]C(S)CCC1 < N#CC1(S)CCC[CH-][SH+]1 < [S-]C1CCCC(S)=C=[NH+]1
0, 10 ± 3, 103 ± 3, 110 ± 3, 170 ± 3, 224 ± 3